Calculated barriers (electronic energies, gas phase; relative to separate molecules; ±0.03 eV)

reactant: CCC1(F)CCC[SiH2]N1
product: CCC1=N[SiH2]CCC1.F
barrier: 1.80 eV

reactant: CCC1(F)CCC[SiH2]N1
product: C/C=C(\F)CCC[SiH2]N
barrier: 3.60 eV

reactant: CCC1(F)CCC[SiH2]N1
product: CC.FC1=N[SiH2]CCC1
barrier: 4.41 eV

reactant: CCC1(F)CCC[SiH2]N1
product: CCC[SiH2]/N=C(\F)CC
barrier: 4.46 eV

reactant: CCC1(F)CCC[SiH2]N1
product: CCC[SiH2]/N=C(/F)CC
barrier: 4.62 eV

reactant: C#C[C@H](O)[C@@]1([SiH3])N[C@@]1(O)CN
product: C#CC(O)[C-]([SiH3])/[NH+]=C(/O)CN
barrier: 1.76 eV

reactant: C#C[C@H](O)[C@@]1([SiH3])N[C@@]1(O)CN
product: C#C[C@H](O)[C@](N)([SiH3])C(=O)CN
barrier: 2.04 eV

reactant: C#C[C@H](O)[C@@]1([SiH3])N[C@@]1(O)CN
product: C#C[C@H](O)[C@@]1([SiH3])N=C1CN.O
barrier: 2.65 eV

reactant: C#C[C@H](O)[C@@]1([SiH3])N[C@@]1(O)CN
product: N=C([SiH3])C(O)(C=C=CO)CN
barrier: 2.75 eV

reactant: C#C[C@H](O)[C@@]1([SiH3])N[C@@]1(O)CN
product: C#CC=O.NC[C@]1(O)N[C@H]1[SiH3]
barrier: 3.29 eV

reactant: C#C[C@H](O)[C@@]1([SiH3])N[C@@]1(O)CN
product: C=C=CO.NCC1(O)NC1=[SiH2]
barrier: 3.30 eV

reactant: C#C[C@H](O)[C@@]1([SiH3])N[C@@]1(O)CN
product: C#C[C@H](O)[C@@H]([SiH3])NC(=O)CN
barrier: 3.31 eV

reactant: C#C[C@H](O)[C@@]1([SiH3])N[C@@]1(O)CN
product: C=C1O[C@@H]1[C@@]1([SiH3])N[C@@]1(O)CN
barrier: 3.41 eV

reactant: C=CC(S)SC.NC1(O)CS1
product: C=CC(S)SC.NC(=O)CS
barrier: 1.38 eV

reactant: C=CC(S)SC.NC1(O)CS1
product: CS[C@H](S)[C@H](C)N[C@@]1(O)CS1
barrier: 2.54 eV

reactant: C=CC(S)SC.NC1(O)CS1
product: CS[C@H](S)[C@@H](C)N[C@@]1(O)CS1
barrier: 2.86 eV

reactant: COC(=O)CCl.NO
product: COC(O)(CCl)NO
barrier: 1.46 eV

reactant: COC(=O)CCl.NO
product: COC(O)(CCl)ON
barrier: 1.65 eV

reactant: COC(=O)CCl.NO
product: CO.O=C(CCl)NO
barrier: 1.73 eV

reactant: COC(=O)CCl.NO
product: CO.NOC(=O)CCl
barrier: 1.89 eV

reactant: COC(=O)CCl.NO
product: COC(=O)CON.Cl
barrier: 2.52 eV